Computed reactions, easiest found (gas phase, electronic energies; reactants and products apart; closed-shell steps only; machine-learned potential)

C/N=C(\F)CO
- CNC1(F)CO1: barrier 204 ± 2 kJ/mol; ΔE +77 ± 2 kJ/mol
- CN/C(F)=C/O: barrier 309 ± 2 kJ/mol; ΔE +54 ± 2 kJ/mol
- C=N/C(F)=C\O.[H][H]: barrier 367 ± 2 kJ/mol; ΔE +166 ± 2 kJ/mol

CC[C@@H](CS)[C@](C)(N)[C@@H]1CO1
- CC[C@@H](CS)[C@](C)(N)CC=O: barrier 254 ± 9 kJ/mol; ΔE -85 ± 3 kJ/mol
- CC[C@@H](CS)[C@](C)(N)C(C)=O: barrier 267 ± 9 kJ/mol; ΔE -113 ± 3 kJ/mol
- C=C([C@@H](CC)CS)[C@@H]1CO1.N: barrier 306 ± 3 kJ/mol; ΔE +70 ± 3 kJ/mol
- C=S.CCC[C@](C)(N)[C@@H]1CO1: barrier 343 ± 3 kJ/mol; ΔE +103 ± 3 kJ/mol
- C.CC[C@@H](CS)C(=N)[C@@H]1CO1: barrier 354 ± 9 kJ/mol; ΔE +53 ± 3 kJ/mol
- CC(=N)C1CO1.CCCCS: barrier 425 ± 3 kJ/mol; ΔE +60 ± 3 kJ/mol

C=C1[C@@H](C)[C@@H]2N[C@H]12
- C=C1[CH-][NH+]=CC1C: barrier 126 ± 9 kJ/mol; ΔE -29 ± 2 kJ/mol

C[SiH2]/C=N/C(C)(CN)C(C)C
- C=N.C[SiH2]C/N=C(/C)C(C)C: barrier 195 ± 3 kJ/mol; ΔE +75 ± 3 kJ/mol
- C=CC.C[SiH2]C/N=C(/C)CN: barrier 241 ± 3 kJ/mol; ΔE +88 ± 3 kJ/mol
- C[SiH2][C@@H]1C[C@H](C)[C@](C)(CN)N1: barrier 383 ± 3 kJ/mol; ΔE -61 ± 3 kJ/mol
- C=N.C[SiH2]/C=N/C(C)C(C)C: barrier 412 ± 3 kJ/mol; ΔE +83 ± 3 kJ/mol

NCC(=O)C1CCC1
- OC1(C2CCC2)CN1: barrier 256 ± 2 kJ/mol; ΔE +86 ± 2 kJ/mol
- C=CC/C=C(\O)CN: barrier 259 ± 9 kJ/mol; ΔE +18 ± 2 kJ/mol
- C=N.O=CC1CCC1: barrier 386 ± 3 kJ/mol; ΔE +118 ± 2 kJ/mol

CNS[SiH2]O.FC1=NOCN1
- CNS[Si@@H](O)N1OCN[C@@H]1F: barrier 122 ± 3 kJ/mol; ΔE -157 ± 3 kJ/mol
- CNS[SiH2]OC1(F)NCON1: barrier 135 ± 3 kJ/mol; ΔE -68 ± 3 kJ/mol
- CNS[SiH](O)NCO/N=C/F: barrier 144 ± 3 kJ/mol; ΔE -157 ± 3 kJ/mol
- CNS[SiH](O)O/N=C(/F)NC: barrier 161 ± 3 kJ/mol; ΔE -215 ± 3 kJ/mol
- CNS[SiH](O)N1CON=C1F.[H][H]: barrier 171 ± 3 kJ/mol; ΔE -59 ± 3 kJ/mol